Calculated relative energies of isomers, kJ/mol (gas phase, no zero-point energy; best shapes found; ±2 kJ/mol)

| isomer | energy |
|---|---|
| CP1=[O+]CN=CC=1[S-] | 0 |
| CP1OCN=C=C1S | 107 |
| C=POCN=C=CS | 141 |
| CP1OC[N+]#CC1[S-] | 156 |
| C=POCNC#CS | 188 |

| isomer | energy |
|---|---|
| CCCC1(C)OC1=C=N | 0 |
| C=C1CC(N)(CC)[C]O1 | 5 |
| C=C(CCC)OC#CN | 15 |
| CCCC1=[O+][C-]=C(N)C1 | 69 |